Addition: 15 computed examples (electronic energies, gas phase; relative to separate molecules; closed-shell steps only; from a machine-learned potential)

(barrier; kcal/mol)
CC(=O)O.COC(=O)CS>>COC(=O)CSC(C)(O)O  39.4 ± 0.7
C=CC(=C)C.OB(O)CS>>C=C(C)C(C)[SH+]C=[B-](O)O  42.8 ± 0.7
C#[N+][O-].N#CCCS>>N#CC(/C=N\O)CS  47.5 ± 0.6
COC(=O)CN=[N+]=[N-].S>>COC(=O)C/N=[N+](/[NH-])S  50.2 ± 0.6
C#N.SCc1ccco1>>N=CSCc1ccco1  51.2 ± 0.6
SCc1ccco1.c1ccncc1>>SCc1ccc(C2C=CCC=N2)o1  53.0 ± 1.0
C=C(C=N)NC.C=NC(F)CF>>CN/C(C)=C/N/C=N/C(F)CF  53.5 ± 0.8
C=COC.N#Cc1ccc(CS)cc1>>COCCSCc1ccc(C#N)cc1  53.5 ± 1.0
C=CC=C.SCBr>>C=CCCSCBr  53.5 ± 0.5
CS.c1ccncc1>>CSC1C=CN=CC1  57.1 ± 0.6
BC.SCCc1ccccc1>>BCC1(CCS)C=CCC=C1  60.7 ± 0.8
C=C/C=C/OC.CC(=O)OCS>>C=C(OCS)OCC/C=C/OC  61.5 ± 0.8
C=CN(C)C.SCCCl>>CN(C)CCSCCCl  64.7 ± 0.6
CC(=O)CS.CNC>>CNCC(C)(O)CS  74.3 ± 0.6
C=COC.[N-]=[N+]=NCC(F)(F)F>>CO[C@@H](C)[C@H](N=[N+]=[N-])C(F)(F)F  74.5 ± 0.8